Calculated relative energies of isomers, kJ/mol (gas phase, no zero-point energy; best shapes found; ±2 kJ/mol)

SC1C=CN=NC1  0
SN1CC=CC=N1  11
[S-][N+]1=NC=CCC1  17
SN1C=CC=CN1  39
C=C/C=C\N=N\S  51
[S-]N1CC=CC=[NH+]1  75

COC1=NN[C@H](C)[C@H]1S  0
CO[C@]12NN[C@H](C)[C@H]1S2  51
CCN/N=C(\C=S)OC  95

CC([SiH3])C=C=N  0
CC1[SiH2]/C1=C/N  30
CC([SiH3])C#CN  43
C[C@H]1[SiH2][C@@H]1[C]N  127
C[C@H]1[SiH2][C@H]1[C]N  130

CC1=C(F)C(C)C=C1  0
C=C/C(C)=C(/F)C=C  59
C=C1C(C)=C(F)C1C  93
C=C=C(C)/C(F)=C/C  115
C#C/C(C)=C(/F)CC  115
C=CC1(F)C(C)=C1C  161

NC(CCF)COC=O  0
N[C@@H]1CO[C@H](O)[C@@H]1CF  20
N[C@H](CO)[C@H](C=O)CF  44
[NH3+]C(CO)/C(=C/[O-])CF  175

O=CCOP(=O)(O)O  0
O=P1(O)OCC(O)O1  3
O=P(O)(O)O/C=C\O  26
OP1(O)(O)OC=CO1  62
O=C1CO[PH](O)(O)O1  81
O=CC[OH+]P(=O)([O-])O  127
O=C1COP1(O)(O)O  157